Loss of hydrogen: 12 computed examples (electronic energies, gas phase; products apart; closed-shell steps only; from a machine-learned potential)

(reaction energy; eV)
- [BH3-]/[NH+]=C(/C)CC(C)=O → BN=C(C)CC(C)=O.[H][H]: +0.55 ± 0.02
- CC1CC(C)[BH-](P)[OH+]1 → C[C@@H]1C[C@H](C)B(P)O1.[H][H]: -0.62 ± 0.02
- C=C(N)[SiH3] → C=C1N[SiH2]1.[H][H]: +1.82 ± 0.01
- CC(C)C(C)(C)C(C)(O)S → CSC(=O)C(C)(C)C(C)C.[H][H]: +0.50 ± 0.03
- N#CC(CN)CN → N#CC(C=N)CN.[H][H]: +1.42 ± 0.02
- C=C(N)[SiH3] → NC1=C[SiH2]1.[H][H]: +1.90 ± 0.01
- N=C[Si@@H](O)[C@@](O)(Cl)C=O → N=C[SiH](O)C(=O)C(=O)Cl.[H][H]: +1.15 ± 0.03
- CC1CC(Cl)(Cl)CN1 → CC1=NCC(Cl)(Cl)C1.[H][H]: +1.05 ± 0.02
- CC1N=NCOC1=O → Cc1nncoc1=O.[H][H]: +0.76 ± 0.02
- C=C[C@@](C)(P)[C@H](O)CN[SiH3] → C=C[C@@](C)(P)[C@H]1CN[SiH2]O1.[H][H]: -0.45 ± 0.03
- C[BH2-][NH2+]CCC → CBNCCC.[H][H]: -0.08 ± 0.02
- CNC(C)O[SiH3] → CC1NC[SiH2]O1.[H][H]: +0.61 ± 0.02